Lowest calculated barriers found (gas phase, no zero-point energy; reactants and products apart; closed-shell steps only)

# F[C@H]1CCO[C@]1(Cl)C=S
- O=CCC(F)/C(Cl)=C\S: Ea = 47.0 ± 0.7 kcal/mol, energy change 2.7 ± 0.6 kcal/mol
- Cl.FC1CCOC1=C=S: Ea = 51.8 ± 0.6 kcal/mol, energy change 23.0 ± 0.6 kcal/mol  (loss of hydrogen chloride)
- F.S=CC1(Cl)C=CCO1: Ea = 66.2 ± 0.6 kcal/mol, energy change 10.2 ± 0.6 kcal/mol  (loss of hydrogen fluoride)
- O=C(C=S)C(F)CCCl: Ea = 68.7 ± 0.6 kcal/mol, energy change -0.3 ± 0.6 kcal/mol
- OCCC(F)C(Cl)=C=S: Ea = 73.2 ± 0.6 kcal/mol, energy change 14.0 ± 0.6 kcal/mol
- F[C@]1(Cl)CCO[C@H]1C=S: Ea = 73.5 ± 0.6 kcal/mol, energy change 1.8 ± 0.6 kcal/mol
- C=C[C@H](F)[C@@](O)(Cl)C=S: Ea = 84.4 ± 0.6 kcal/mol, energy change 6.2 ± 0.7 kcal/mol

# CNP1NN1.OC1=NC(O)=C(F)O1
- C/N=P/NN.O=C1N=C(O)OC1F: Ea = 10.4 ± 0.9 kcal/mol, energy change -22.4 ± 0.9 kcal/mol
- CNP1N[C@]2(F)O[C@@](O)(N=C2O)N1: Ea = 38.0 ± 2.3 kcal/mol, energy change -75.7 ± 0.9 kcal/mol

# C/N=C\[C@H](C)C[C@@H](C)F
- C=CCC(C)/C=N\C.F: Ea = 63.1 ± 0.6 kcal/mol, energy change 18.0 ± 0.6 kcal/mol  (loss of hydrogen fluoride)
- C/C=C\C(C)/C=N\C.F: Ea = 64.0 ± 0.6 kcal/mol, energy change 18.9 ± 0.6 kcal/mol  (loss of hydrogen fluoride)
- C[C@@H](F)C[C@]1(C)CN1C: Ea = 77.0 ± 2.1 kcal/mol, energy change 14.2 ± 0.6 kcal/mol
- C.C=N/C=C/CC(C)F: Ea = 80.9 ± 0.6 kcal/mol, energy change 18.1 ± 0.6 kcal/mol  (loss of methane)
- C=N/C=C\C.CC(C)F: Ea = 85.3 ± 0.7 kcal/mol, energy change 19.5 ± 0.6 kcal/mol
- CCCC(C)F.[C-]#[N+]C: Ea = 89.0 ± 0.6 kcal/mol, energy change 18.7 ± 0.6 kcal/mol

# COC(=O)[C@H]1O[C@]1(C)P
- COC(=O)C(O)C(C)=P: Ea = 47.9 ± 0.6 kcal/mol, energy change -14.2 ± 0.6 kcal/mol
- C=C(P)O/C=C(\O)OC: Ea = 52.9 ± 0.6 kcal/mol, energy change 25.9 ± 0.6 kcal/mol
- COC(=O)C(P)C(C)=O: Ea = 59.1 ± 2.1 kcal/mol, energy change -26.9 ± 0.6 kcal/mol

# C[C@H]1N=CC[C@H]1N
- C=CNC(C)C=N: Ea = 66.2 ± 0.5 kcal/mol, energy change 17.4 ± 0.5 kcal/mol
- C/C=N/CCC=N: Ea = 73.0 ± 0.5 kcal/mol, energy change 13.7 ± 0.5 kcal/mol
- CC/N=C\CC=N: Ea = 99.1 ± 0.5 kcal/mol, energy change 18.4 ± 0.5 kcal/mol
- C/C=N\C(C)C=N: Ea = 99.5 ± 0.5 kcal/mol, energy change 14.5 ± 0.5 kcal/mol

# N[C@H](S)[C@H](Br)[C@H]1CN1
- [NH3+][C@H]([S-])[C@H](Br)[C@H]1CN1: Ea = 30.8 ± 0.6 kcal/mol, energy change 19.7 ± 0.6 kcal/mol  ([1,3] hydrogen shift)
- [CH2-]/[NH+]=C/[C@@H](Br)[C@H](N)S: Ea = 48.0 ± 0.6 kcal/mol, energy change 18.8 ± 0.7 kcal/mol  (ring opening)
- C/N=C/[C@@H](Br)[C@H](N)S: Ea = 69.9 ± 0.6 kcal/mol, energy change -9.9 ± 0.6 kcal/mol

# CCC1(C)COC[SiH2]O1
- CC[C@]1(C)CO[Si@H](C)O1: Ea = 59.0 ± 0.7 kcal/mol, energy change -49.0 ± 0.6 kcal/mol
- C=C(CC)COC[SiH2]O: Ea = 62.5 ± 0.6 kcal/mol, energy change 10.2 ± 0.6 kcal/mol
- CC/C(C)=C\OC[SiH2]O: Ea = 70.9 ± 0.6 kcal/mol, energy change 7.7 ± 0.6 kcal/mol
- C.CCC1=[O+][SiH-]COC1: Ea = 94.4 ± 0.6 kcal/mol, energy change 66.0 ± 0.6 kcal/mol  (loss of methane)
- C[C@H]1C[SiH2]O[C@@]1(C)CO: Ea = 96.3 ± 2.1 kcal/mol, energy change -12.7 ± 0.6 kcal/mol
- CCC1(CO)CC[SiH2]O1: Ea = 96.7 ± 2.1 kcal/mol, energy change -11.6 ± 0.6 kcal/mol

# C#CSC1CC=C(C)O1
- C=C=S.Cc1ccco1: Ea = 31.3 ± 0.6 kcal/mol, energy change -7.8 ± 0.6 kcal/mol